Calculated relative energies of isomers, kcal/mol (gas phase, no zero-point energy; best shapes found; ±0.6 kcal/mol)

isomer,energy
C1=NC2=CCCC2O1,0.0
N#C[C@@H]1CC[C@H]2O[C@H]21,2.2
N#C[C@H]1CC[C@H]1C=O,4.9
O=C1CCCC=C=N1,15.4
O=C1CCC=C=NC1,25.5
OC1C=CCC=C=N1,35.5
O=CC1CCC=C=N1,41.3
C1=CCC[C@H]2O[C@H]2N=1,47.3
OC1C=NC#CCC1,57.9

isomer,energy
CCCCCC(N)=S,0.0
C[C@H]1CCC[C@]1(N)S,3.8
C[C@H]1CCC[C@]1([NH3+])[S-],23.9